Lowest calculated barriers found (gas phase, electronic energies; products apart; closed-shell steps only)

C/C(O)=C/C(C)NN
1. CC(=O)CC(C)NN; activation energy 41.7 ± 0.6 kcal/mol, ΔE = -6.6 ± 0.6 kcal/mol
2. C.CC(=O)/C=C/NN; activation energy 57.4 ± 0.6 kcal/mol, ΔE = 5.2 ± 0.6 kcal/mol
3. C/C=C/C(C)O.N=N; activation energy 60.8 ± 0.6 kcal/mol, ΔE = 26.1 ± 0.6 kcal/mol
4. CC(=N)/C=C(/C)O.N; activation energy 71.6 ± 2.1 kcal/mol, ΔE = -25.3 ± 0.6 kcal/mol
5. C/C(O)=[C-]/C(C)[NH2+]N; activation energy 77.3 ± 0.6 kcal/mol, ΔE = 71.8 ± 0.6 kcal/mol
6. C.CC(C=C=O)NN; activation energy 97.2 ± 0.6 kcal/mol, ΔE = 20.6 ± 0.6 kcal/mol

CCN/C=C(\C)N
1. C=C.CC(N)C=N; activation energy 57.3 ± 0.5 kcal/mol, ΔE = 19.4 ± 0.5 kcal/mol
2. C=C(N)/C=N/CC.[H][H]; activation energy 64.2 ± 0.5 kcal/mol, ΔE = 24.3 ± 0.5 kcal/mol
3. [CH2-]/C([NH3+])=C\NCC; activation energy 74.2 ± 0.5 kcal/mol, ΔE = 64.3 ± 0.5 kcal/mol
4. C.C=N/C=C(\C)N; activation energy 83.7 ± 2.1 kcal/mol, ΔE = 10.8 ± 0.5 kcal/mol
5. C.CCNC=C=N; activation energy 105.4 ± 2.1 kcal/mol, ΔE = 29.8 ± 0.5 kcal/mol